Calculated reactions, lowest barriers found (gas phase, electronic energies; reactants and products apart)

COC1(O)CCN(C)S1
1. COC(=O)CCN(C)S; energy change -12 ± 1 kcal/mol; Ea = 34 ± 1 kcal/mol
2. CN1CCC(=O)S1.CO; energy change 2 ± 1 kcal/mol; Ea = 40 ± 1 kcal/mol  (loss of methanol)
3. C=NCCC(O)(S)OC; energy change 3 ± 1 kcal/mol; Ea = 63 ± 2 kcal/mol
4. CCN(C)SC(=O)OC; energy change -14 ± 1 kcal/mol; Ea = 74 ± 1 kcal/mol

COOC(C)O.O=C(F)C(O)F
1. COO[C@@H](C)OC(=O)[C@@H](O)F.F; energy change -6 ± 1 kcal/mol; Ea = 31 ± 1 kcal/mol